Easiest reactions found, calculated (gas phase, electronic energies; products apart; closed-shell steps only; from a machine-learned potential, ±3 kJ/mol)

reaction, reaction energy, barrier (kJ/mol)
OC[C@@H](F)C1=C[C@@H](O)CC1>>O.OCC(F)C1=CC=CC1  34  272
OC[C@@H](F)C1=C[C@@H](O)CC1>>O.OCC(F)C1=CCC=C1  39  284
OC[C@@H](F)C1=C[C@@H](O)CC1>>O[C@H]1CC[C@@]2(C1)OC[C@H]2F  35  304
OC[C@@H](F)C1=C[C@@H](O)CC1>>C=C(F)C1=CC(O)CC1.O  31  314
OC[C@@H](F)C1=C[C@@H](O)CC1>>O.OC/C(F)=C1\C=CCC1  41  350
OC[C@@H](F)C1=C[C@@H](O)CC1>>C=C(CCC=O)C(F)CO  40  366